Lowest calculated barriers found (gas phase, electronic energies; reactants and products apart; closed-shell steps only; machine-learned potential)

CB(O)P.CN(C)C(O)F

| product | barrier (kcal/mol) | reaction energy (kcal/mol) | kind |
|---|---|---|---|
| CB(O)OC(F)N(C)C.P | 28 ± 1 | -28 ± 1 |  |

ClC1(Br)BSNO1

| product | barrier (kcal/mol) | reaction energy (kcal/mol) | kind |
|---|---|---|---|
| N=[S+][BH-](Br)C(=O)Cl | 2 ± 1 | -30 ± 1 |  |

C=C(C)OC(C)(C)NC

| product | barrier (kcal/mol) | reaction energy (kcal/mol) | kind |
|---|---|---|---|
| CC(C)=O.CN=C(C)C | 26 ± 1 | 0 ± 1 | loss of acetone |
| C=C(C)NC.CC(C)=O | 35 ± 1 | 2 ± 1 | loss of acetone |
| C=C(C)O.CN=C(C)C | 36 ± 1 | 11 ± 1 |  |
| CN1C(C)(C)OC1(C)C | 66 ± 1 | -1 ± 1 |  |
| C=C(C)OC(=C)C.CN | 72 ± 1 | 22 ± 1 | loss of methylamine |
| C.C=C(C)O/C(C)=N/C | 90 ± 2 | 10 ± 1 | loss of methane |
| CC1(C)CNC(C)(C)O1 | 92 ± 1 | -22 ± 1 |  |

CC(C)C#CC(F)(Cl)Br

| product | barrier (kcal/mol) | reaction energy (kcal/mol) | kind |
|---|---|---|---|
| CC(C)C(Br)=C=C(F)Cl | 44 ± 1 | -3 ± 1 | [1,3] shift of a group |
| Br.CC(C)=C=C=C(F)Cl | 47 ± 1 | 21 ± 1 | loss of hydrogen bromide |
| CC(C)C(Cl)=C=C(F)Br | 49 ± 1 | -2 ± 1 | [1,3] shift of a group |
| CC(C)=C=C=C(F)Br.Cl | 54 ± 1 | 19 ± 1 | loss of hydrogen chloride |
| CC(C)C1=C(Cl)C1(F)Br | 61 ± 2 | 4 ± 1 |  |
| CC(C)C(F)=C=C(Cl)Br | 63 ± 1 | -2 ± 1 | [1,3] shift of a group |
| CC(C)=C=C=C(Cl)Br.F | 71 ± 1 | 13 ± 1 | loss of hydrogen fluoride |

ClC#CC1=[PH]2C=C12

| product | barrier (kcal/mol) | reaction energy (kcal/mol) | kind |
|---|---|---|---|
| P=CC#CC#CCl | 10 ± 1 | -40 ± 1 |  |
| C#CC(=P)C#CCl | 16 ± 1 | -34 ± 1 |  |
| ClC#CC1C2=CP21 | 23 ± 1 | -9 ± 1 | [1,2] hydrogen shift |
| ClC=C=C=C1C=P1 | 46 ± 1 | -36 ± 1 |  |
| ClC1=C=CPC#C1 | 62 ± 1 | -5 ± 1 |  |

C=C(O)C#CC(CS)NC

| product | barrier (kcal/mol) | reaction energy (kcal/mol) | kind |
|---|---|---|---|
| C=C(O)C=C=CNC.C=S | 41 ± 1 | 21 ± 1 |  |
| C=C(O)C=C=CCS.C=N | 48 ± 1 | 14 ± 1 |  |
| CNC(C#CC(C)=O)CS | 60 ± 1 | -9 ± 1 | [1,3] hydrogen shift |
| CC(O)=C=C1C(CS)N1C | 71 ± 1 | 15 ± 1 |  |
| C=C1O/C1=C/C(CS)NC | 72 ± 1 | 17 ± 1 |  |
| C=C(O)/C=C1/SCC1NC | 73 ± 1 | -24 ± 1 |  |
| CN[C@@H]1C(=C=C(C)O)[C@H]1S | 73 ± 1 | 17 ± 1 |  |
| CN[C@@H]1C#C[C@@H](O)CSC1 | 89 ± 1 | 7 ± 1 |  |

C[C@@H]1[C@@]2(Cl)CC[C@]1(F)C2=O

| product | barrier (kcal/mol) | reaction energy (kcal/mol) | kind |
|---|---|---|---|
| C/C=C(\F)CCC(Cl)=C=O | 35 ± 1 | 14 ± 1 |  |
| C/C=C(\Cl)CCC(F)=C=O | 38 ± 1 | 22 ± 1 |  |
| C[C@H]1[C@]2(F)CC[C@]12Cl.[C-]#[O+] | 59 ± 2 | 24 ± 1 | loss of carbon monoxide |

CNNC(C)[SiH3]

| product | barrier (kcal/mol) | reaction energy (kcal/mol) | kind |
|---|---|---|---|
| CC=N.CN[SiH3] | 44 ± 1 | -22 ± 1 |  |
| C[CH-]/[NH+]=N/C.[SiH4] | 53 ± 1 | 36 ± 1 |  |
| CN[NH2+]C(C)[SiH2-] | 59 ± 1 | 44 ± 1 | [1,3] hydrogen shift |
| CC(=N)[SiH3].CN | 63 ± 1 | -8 ± 1 | loss of methylamine |
| C=N.CC(N)[SiH3] | 70 ± 1 | -3 ± 1 |  |